Isomers, calculated energies in kJ/mol (gas phase, electronic energies; best shapes found; from a machine-learned potential, ±3 kJ/mol)

| isomer | energy |
|---|---|
| O=C1SC(=O)C1F | 0 |
| O=C(F)C1SC1=O | 11 |
| O=C1SC(O)=C1F | 84 |
| O=C1[SH+]C([O-])=C1F | 107 |

---

| isomer | energy |
|---|---|
| C[C@@H](P)[C@@H]1OCC[C@@H]1[SiH2]N | 0 |
| CO[C@H]1[C@H](P)CC[C@H]1[SiH2]N | 7 |
| CO[C@H]1[C@@H](C)P[C@]1(C)[SiH2]N | 42 |
| C=C([SiH2]N)[C@@H](OC)[C@@H](C)P | 71 |
| CO[C@H]([C@H]1C[Si@@H]1N)[C@@H](C)P | 118 |